Calculated relative energies of isomers, kcal/mol (gas phase, electronic energies; best shapes found; ±0.3 kcal/mol)

COCC(C)=O < CO/C=C(\C)O < C=[O+][CH-]C(C)O
0.0, 11.4, 59.9

CCC1=CC=CC1C < C/C=C1\CC=C1CC < C=CC1CC=C1CC < C=CC1(CC)C=CC1 < CC[C@]12C=C[C@H]1[C@H]2C
0.0, 25.3, 28.8, 31.5, 47.1